Computed reactions, easiest found (electronic energies, gas phase; reactants and products apart; machine-learned potential, ±0.6 kcal/mol)

Start: C/C(N)=C(\N)O.N=CC1(Cl)CS1
* C[C@@](N)(C(=N)O)[C@@H](N)[C@@]1(Cl)CS1, energy change -27.2 kcal/mol, barrier 17.9 kcal/mol
* C[C@@](N)(NC[C@]1(Cl)CS1)C(=N)O, energy change -26.2 kcal/mol, barrier 34.8 kcal/mol

Start: O=C(O)C=C=NCO
* C=O.N#CCC(=O)O, energy change -0.5 kcal/mol, barrier 29.9 kcal/mol
* N#C/C=C(/O)OCO, energy change -0.7 kcal/mol, barrier 44.0 kcal/mol
* C#CNCO.O=C=O, energy change 12.0 kcal/mol, barrier 49.7 kcal/mol
* OC(O)=CC1=NC1O, energy change 21.6 kcal/mol, barrier 52.9 kcal/mol
* OCN=C=C=C(O)O, energy change 35.8 kcal/mol, barrier 65.9 kcal/mol